Computed reactions, easiest found (electronic energies, gas phase; products apart; closed-shell steps only; machine-learned potential, ±0.6 kcal/mol)

reactant: CC1(O)COC(=N)C1
product: C=C(N)OCC(C)=O
barrier: 55 kcal/mol
reaction energy: +17 kcal/mol

reactant: CC1(O)COC(=N)C1
product: CC1=CC(=N)OC1.O
barrier: 66 kcal/mol
reaction energy: +9 kcal/mol

reactant: CC1(O)COC(=N)C1
product: C=C1COC(=N)C1.O
barrier: 73 kcal/mol
reaction energy: +18 kcal/mol

reactant: CC1(O)COC(=N)C1
product: CC1=COC(=N)C1.O
barrier: 77 kcal/mol
reaction energy: +13 kcal/mol

reactant: CC1(O)COC(=N)C1
product: C=C(O)COC(=C)N
barrier: 79 kcal/mol
reaction energy: +27 kcal/mol

reactant: CC1(O)COC(=N)C1
product: CC(O)(C=C=N)CO
barrier: 89 kcal/mol
reaction energy: +29 kcal/mol

reactant: CC1(O)COC(=N)C1
product: CC(=N)OCC(C)=O
barrier: 89 kcal/mol
reaction energy: +3 kcal/mol

reactant: CC1(O)COC(=N)C1
product: CC(C)(O)COC#N
barrier: 103 kcal/mol
reaction energy: +20 kcal/mol